Loss of formic acid, calculated (gas phase, no zero-point energy; products apart; closed-shell steps only)

barrier, reaction energy in kJ/mol
CSN=C=C(C)OC=O | C=C=C=NSC.O=CO | 250 ± 3 | 90 ± 3
C=C(/C(C)=N/C)C(O)O | C=C=C(C)NC.O=CO | 150 ± 3 | 90 ± 3
N=CC(Cl)(PN)C(O)O | N/C=C(/Cl)PN.O=CO | 176 ± 3 | 7 ± 3
C=C(/C(C)=N/C)C(O)O | C=C/C(C)=N/C.O=CO | 337 ± 3 | 17 ± 3
O=CSN(O)C(=O)O | O=C(O)N=S.O=CO | 209 ± 2 | -30 ± 9
O=C(F)O/C=C\C(O)O | C=COC(=O)F.O=CO | 311 ± 3 | -3 ± 3